Partners for CC#CCN=C=S: lowest computed barriers found (gas phase, electronic energies; reactants and products apart; closed-shell steps only; ±0.7 kcal/mol)

- hydrogen sulfide → C/C=C(/S)CN=C=S (barrier 53 kcal/mol, reaction energy -33 kcal/mol)
- phosphine → CC#CC/N=C(\P)S (barrier 37 kcal/mol, reaction energy -4 kcal/mol)
- boron trifluoride → CC#CCF.F[B-](F)=NC#[S+] (barrier 43 kcal/mol, reaction energy +18 kcal/mol)
- hydroxylamine → C/C(=[C-]\CN=C=S)[NH2+]O (barrier 32 kcal/mol, reaction energy +25 kcal/mol)
- formic acid → CC#CCNC(=S)OC=O (barrier 20 kcal/mol, reaction energy -7 kcal/mol)
- trimethylphosphine → CC#CC/N=C(/S)CP(C)C (barrier 75 kcal/mol, reaction energy -3 kcal/mol)
- 1,3-butadiene → CC1=C(CN=C=S)CC=CC1 (barrier 24 kcal/mol, reaction energy -59 kcal/mol)
- imidazole → C=C=C(CN=C=S)C1NC=CN1 (barrier 36 kcal/mol, reaction energy +10 kcal/mol)
- methanol → CC#CC/N=C(/S)OC (barrier 37 kcal/mol, reaction energy -2 kcal/mol)
- ozone → CC1=C(CN=C=S)OOO1 (barrier 7 kcal/mol, reaction energy -65 kcal/mol)